Calculated relative energies of isomers, kJ/mol (electronic energies, gas phase; best shapes found)

isomer,energy
CN=C=C(C#N)NC1CO1,0
CN=C=C=C=N/N=C\CO,124 ± 3
CN=C=C=C=NNC1CO1,199 ± 3

isomer,energy
O=C(Cl)C1COBO1,0
O=C1COBOC1Cl,30 ± 2
O=CC(=O)COBCl,87 ± 2
BOCC(=O)C(=O)Cl,210 ± 2

isomer,energy
C=C(/C=N/O)/N=C/C,0
C/C=N/C1=CN(O)C1,96 ± 2
C[C@@H]1N=C2CN(O)[C@H]21,232 ± 2

isomer,energy
CCN(N)C(C)C(C)=O,0
CCN(N)/C(C)=C(\C)O,44 ± 3
CC[NH+](N)/C(C)=C(/C)[O-],107 ± 3

isomer,energy
C[Si@@]1(CCF)CC[C@@H](N)N=N1,0
C[Si]1(CCF)CC/[N+](=C\N)[N-]1,31 ± 3
C[Si](CCF)(CCC=N)N=N,52 ± 3

isomer,energy
C=C=C1CCCC1=O,0
C=C/C=C(/C=C)C=O,28 ± 1
C=C=C(C=O)CC=C,86 ± 1
C#C[C@@]1(C=O)C[C@H]1C,109 ± 1
C=CC1C(=C)/C1=C/O,182 ± 1